Computed reactions, easiest found (electronic energies, gas phase; products apart)

BN(S)N(C)C(=O)F
1. CN(C=O)N(S)BF; activation energy 31.9 ± 0.6 kcal/mol, reaction energy -37.9 ± 0.6 kcal/mol
2. BN=S.C/N=C(/O)F; activation energy 45.2 ± 0.6 kcal/mol, reaction energy 30.8 ± 0.6 kcal/mol
3. BN([S-])[NH+](C)C(=O)F; activation energy 46.6 ± 0.6 kcal/mol, reaction energy 44.8 ± 0.6 kcal/mol
4. BN1SC(O)(F)N1C; activation energy 49.2 ± 0.6 kcal/mol, reaction energy 24.8 ± 0.6 kcal/mol
5. BN=S.C/N=C(\O)F; activation energy 59.1 ± 0.6 kcal/mol, reaction energy 33.1 ± 2.1 kcal/mol
6. BN(S)/N=C(\F)OC; activation energy 80.6 ± 0.6 kcal/mol, reaction energy 25.3 ± 0.6 kcal/mol
7. BN(S)N=C=O.CF; activation energy 95.5 ± 0.6 kcal/mol, reaction energy 33.6 ± 0.6 kcal/mol